Computed reactant, transition state and product (electronic energies, gas phase; from a machine-learned potential, ±0.6 kcal/mol)

C=C(C)OC1=CC(=N)C1 → C=C(C)OC(=C)C=C=N (ring opening)

18
reactant, positions in Å
C -0.89 -0.23 -1.88
C -0.36 0.87 -1.34
C -0.70 2.28 -1.69
O 0.66 0.83 -0.41
C 0.67 -0.15 0.51
C 1.68 -0.63 1.27
C 0.74 -1.46 2.02
N 0.73 -2.29 2.98
C -0.44 -0.95 1.17
H -0.55 -1.21 -1.61
H -1.67 -0.13 -2.61
H -1.06 2.81 -0.81
H 0.19 2.79 -2.05
H -1.46 2.31 -2.46
H 2.74 -0.43 1.32
H 1.68 -2.42 3.34
H -0.93 -1.70 0.57
H -1.17 -0.36 1.72

18
transition state, 37 kcal/mol above the reactant
C -0.82 -0.07 -2.14
C -0.38 0.89 -1.34
C -0.79 2.31 -1.34
O 0.63 0.66 -0.40
C 0.57 -0.45 0.37
C 1.69 -0.94 1.04
C 1.07 -1.45 2.16
N 0.94 -1.85 3.33
C -0.58 -1.08 0.87
H -0.46 -1.09 -2.08
H -1.58 0.16 -2.87
H -1.23 2.58 -0.39
H 0.08 2.95 -1.49
H -1.51 2.50 -2.14
H 2.73 -0.99 0.76
H 1.65 -1.51 3.98
H -0.65 -2.15 0.79
H -1.52 -0.55 0.95

18
product, 4 kcal/mol relative to the reactant
C -0.76 -0.16 -2.60
C -0.31 0.55 -1.57
C -0.70 1.94 -1.22
O 0.70 0.01 -0.78
C 0.34 -0.42 0.47
C 1.55 -0.65 1.27
C 1.56 -1.33 2.39
N 1.57 -2.07 3.36
C -0.91 -0.62 0.88
H -0.39 -1.16 -2.79
H -1.48 0.26 -3.28
H -1.06 1.99 -0.19
H 0.16 2.60 -1.31
H -1.49 2.29 -1.88
H 2.49 -0.24 0.90
H 1.41 -1.62 4.26
H -1.10 -0.95 1.89
H -1.75 -0.49 0.22

Bond lengths, start to saddle to product (Å; atoms in order): C7–C9 1.54, 2.13, 2.98


CSC(C)(C)CBr → CSCC(C)(C)Br

18
reactant, positions in Å
C 1.79 -0.87 1.40
S 1.60 -0.38 -0.33
C -0.15 0.18 -0.40
C -0.48 1.13 0.73
C -0.27 0.89 -1.75
C -0.99 -1.09 -0.37
Br -2.92 -0.74 -0.44
H 2.76 -1.35 1.46
H 1.77 -0.01 2.06
H 1.03 -1.59 1.70
H -1.47 1.56 0.58
H 0.25 1.94 0.77
H -0.48 0.63 1.70
H -1.31 1.17 -1.92
H 0.05 0.24 -2.56
H 0.34 1.79 -1.76
H -0.84 -1.64 0.55
H -0.78 -1.72 -1.23

18
transition state, 38 kcal/mol above the reactant
C 1.85 -0.81 1.42
S 1.52 -0.74 -0.35
C -0.36 0.24 -0.45
C -0.60 1.02 0.81
C -0.39 0.99 -1.74
C -0.31 -1.20 -0.45
Br -3.15 -0.61 -0.55
H 2.80 -1.33 1.53
H 1.93 0.19 1.82
H 1.07 -1.37 1.93
H -1.58 1.48 0.69
H 0.16 1.79 0.93
H -0.64 0.38 1.69
H -1.43 1.24 -1.92
H -0.03 0.39 -2.57
H 0.20 1.91 -1.67
H -0.63 -1.73 0.43
H -0.51 -1.70 -1.39

18
product, -1 kcal/mol relative to the reactant
C 1.94 -0.86 1.53
S 1.72 -0.79 -0.26
C -0.91 0.17 -0.51
C -0.80 1.07 0.70
C -0.64 0.92 -1.80
C -0.06 -1.10 -0.40
Br -2.78 -0.48 -0.58
H 3.00 -0.78 1.71
H 1.43 -0.05 2.03
H 1.59 -1.82 1.91
H -1.49 1.91 0.62
H 0.22 1.47 0.75
H -1.01 0.53 1.62
H -1.30 1.78 -1.88
H -0.80 0.27 -2.66
H 0.39 1.27 -1.80
H -0.37 -1.69 0.46
H -0.21 -1.70 -1.29

Changing bonds at start, saddle and product (Å; atoms numbered as listed): S2–C3 1.83, 2.12, 2.81; C6–Br7 1.96, 2.90, 2.80; S2–C6 2.68, 1.89, 1.81; C3–Br7 2.92, 2.92, 1.98